Computed reactions, easiest found (gas phase, electronic energies; from a machine-learned potential, ±0.8 kcal/mol)

# O=C1C2=C(O)C=C[C@H]1[C@@H](F)C2
1. O=C1C=C[C@@H]2C(=O)[C@H]1C[C@@H]2F; activation energy 28.6 kcal/mol, energy change -44.0 kcal/mol
2. O=C1[C@@]23C[C@H](F)[C@@]12CC=C3O; activation energy 76.4 kcal/mol, energy change +20.6 kcal/mol